Computed activation energies (gas phase, no zero-point energy; ±3 kJ/mol)

reaction, barrier (kJ/mol)
C=CC(N)(CO)CCC>>C/C=C(\N)CCC.C=O,192
C=CC(N)(CO)CCC>>C/C=C(/N)CCC.C=O,196
C=CC(N)(CO)CCC>>C=[C-]C([NH3+])(CO)CCC,283
C=CC(N)(CO)CCC>>CCC[C@@]1(N)CO[C@H]1C,293
C=CC(N)(CO)CCC>>CCCC1(N)CCOC1,323
C=CC(N)(CO)CCC>>C=CC(N)CCC.C=O,394
C=CC(N)(CO)CCC>>C=CC(=N)CCC.CO,426
C=CC(N)(CO)CCC>>C=CC(=N)CO.CCC,434